Easiest reactions found, calculated (gas phase, no zero-point energy; products apart; ±0.5 kcal/mol)

**CC(F)/C(O)=C\O**
  C/C=C(\O)C=O.F   activation energy 27.9 kcal/mol, energy change -6.1 kcal/mol  (loss of hydrogen fluoride)
  CC(F)C(=O)CO   activation energy 61.1 kcal/mol, energy change -11.9 kcal/mol  ([1,3] hydrogen shift)
  C[C@H](F)[C@H](O)C=O   activation energy 64.7 kcal/mol, energy change -10.1 kcal/mol  ([1,3] hydrogen shift)
  C[C@H](F)[C@@H](O)C=O   activation energy 66.7 kcal/mol, energy change -9.6 kcal/mol  ([1,3] hydrogen shift)
  C.O=C/C(O)=C/F   activation energy 70.1 kcal/mol, energy change +8.8 kcal/mol  (loss of methane)
  C.O=C/C(O)=C\F   activation energy 77.0 kcal/mol, energy change +11.2 kcal/mol  (loss of methane)
  CC(F)=C=CO.O   activation energy 90.8 kcal/mol, energy change +26.6 kcal/mol  (loss of water)